Computed reactant, transition state and product (electronic energies, gas phase; machine-learned potential, ±0.7 kcal/mol)

CC1(O)N=C(C#N)C=CS1 → C/C(O)=N\C(C#N)=C/C=S (ring opening)

Start (Å)
C 0.6 -0.0 -1.8
C -0.6 0.1 -1.0
O -1.7 -0.1 -1.9
N -0.7 -0.9 0.0
C 0.0 -0.8 1.1
C 0.0 -1.9 2.0
N 0.1 -2.7 2.8
C 0.7 0.5 1.5
C 0.2 1.6 1.0
S -0.8 1.8 -0.3
H 0.8 -1.0 -2.2
H 1.5 0.2 -1.2
H 0.6 0.7 -2.6
H -2.4 -0.4 -1.4
H 1.3 0.4 2.4
H 0.5 2.6 1.5

Saddle point (Å), 13.5 kcal/mol above the start
C 0.6 -0.1 -1.8
C -0.7 -0.2 -1.1
O -1.8 -0.3 -1.9
N -0.8 -0.9 0.1
C 0.0 -0.7 1.1
C 0.2 -1.8 2.0
N 0.3 -2.7 2.7
C 0.6 0.5 1.5
C 0.2 1.8 1.0
S -0.6 2.1 -0.3
H 0.8 -1.1 -2.3
H 1.4 0.1 -1.1
H 0.5 0.6 -2.6
H -2.5 -0.6 -1.3
H 1.2 0.5 2.4
H 0.5 2.6 1.7

Product (Å), 8.1 kcal/mol from the start
C 0.6 -0.4 -1.8
C -0.7 -0.6 -1.1
O -1.7 -0.7 -2.0
N -1.0 -0.6 0.2
C -0.0 -0.5 1.1
C 0.3 -1.7 1.8
N 0.7 -2.6 2.4
C 0.5 0.7 1.6
C 0.2 2.1 1.1
S -0.6 2.5 -0.2
H 0.8 -1.3 -2.3
H 1.4 -0.2 -1.0
H 0.5 0.5 -2.4
H -2.5 -0.8 -1.4
H 1.1 0.6 2.4
H 0.6 2.8 1.8

Bond lengths, start to saddle to product (Å; atoms in order): C2-S10 1.86, 2.47, 3.21


C=C(C)O/C=C(\Br)CO → C=C=C.O=CC(Br)CO

Start (Å)
C -1.3 -0.6 -2.8
C -0.4 -0.1 -1.9
C 1.1 -0.2 -2.1
O -0.8 0.5 -0.8
C -0.4 -0.1 0.4
C -0.4 0.6 1.6
Br -0.7 2.4 1.6
C -0.0 -0.1 2.9
O 1.2 0.4 3.4
H -1.0 -1.0 -3.7
H -2.3 -0.4 -2.6
H 1.5 0.8 -2.1
H 1.4 -0.7 -3.0
H 1.6 -0.8 -1.3
H -0.2 -1.1 0.4
H 0.1 -1.1 2.7
H -0.9 0.1 3.6
H 1.1 1.4 3.5

Saddle point (Å), 60.9 kcal/mol above the start
C -1.1 0.3 -3.0
C -0.2 0.2 -2.0
C 0.9 0.2 -1.3
O -1.8 -0.4 -0.6
C -1.2 -0.8 0.4
C -0.3 0.1 1.2
Br -0.6 1.9 1.1
C 0.4 -0.4 2.4
O 1.8 0.0 2.4
H -0.7 0.6 -4.0
H -2.2 0.2 -2.9
H 1.4 1.1 -1.2
H 1.6 -0.7 -1.5
H 0.5 -0.0 -0.1
H -1.1 -1.8 0.7
H 0.5 -1.5 2.4
H -0.1 -0.1 3.3
H 1.8 1.0 2.5

Product (Å), 19.8 kcal/mol from the start
C -1.1 0.5 -3.0
C 0.2 0.2 -2.6
C 1.4 -0.0 -2.2
O -2.0 -0.4 -0.1
C -1.0 -0.8 0.3
C 0.0 0.0 1.1
Br -0.3 1.9 0.9
C 0.1 -0.4 2.6
O 1.1 0.3 3.3
H -1.2 0.9 -4.0
H -1.9 0.3 -2.4
H 1.9 0.7 -1.7
H 1.8 -1.0 -2.3
H 1.0 -0.1 0.7
H -0.6 -1.8 0.2
H 0.2 -1.4 2.7
H -0.9 -0.1 3.0
H 0.9 1.2 3.3

Bond lengths, start to saddle to product (Å; atoms in order): C2-O4 1.39, 2.16, 3.41; C3-H14 1.09, 1.32, 2.89; C6-H14 3.72, 1.48, 1.09